Calculated relative energies of isomers, kcal/mol (gas phase, no zero-point energy; best shapes found; from a machine-learned potential, ±0.5 kcal/mol)

| isomer | energy |
|---|---|
| CC(C)=C1C=PC1 | 0.0 |
| C=C(C)C1=CPC1 | 3.6 |
| C=C(C)C12CP1C2 | 4.4 |
| C=C(C)C(=C)C=P | 9.7 |
| CC1=C2CPC2C1 | 29.5 |

| isomer | energy |
|---|---|
| C=C1PC1(C)C=N | 0.0 |
| CC(P)=C=CC=N | 4.4 |
| C#CC(C)(P)C=N | 10.9 |
| C#C[C@]1(C)P[C@H]1N | 11.8 |

| isomer | energy |
|---|---|
| CC(C)C(=O)CC(=O)O | 0.0 |
| CC(C)[C@H]1O[C@@H]1C(=O)O | 26.0 |
| CC(C)C1OC1=C(O)O | 65.3 |

| isomer | energy |
|---|---|
| CCN1N=CCC1C=O | 0.0 |
| CCN1N=CC/C1=C\O | 7.4 |
| C/C=N/N=C\C/C=C/O | 16.2 |
| CC[NH+]1[N-]C=CC1C=O | 30.9 |
| CCN1N[C]CC1C=O | 37.4 |

| isomer | energy |
|---|---|
| CS[C@]1(O)CC(=S)O[C@@H]1C | 0.0 |
| C=CC(O)(CC(=O)S)SC | 7.7 |
| C=CC(O)(CC(O)=S)SC | 10.8 |
| C=C(S)OC(C)C(=O)SC | 13.0 |
| CS[C@]1(O)C=C(S)O[C@@H]1C | 13.2 |

| isomer | energy |
|---|---|
| C/C=C\C(=O)CN | 0.0 |
| C=CC(C=O)CN | 7.6 |
| C=CC(O)/C=C/N | 13.3 |
| C=CC(O)/C=C\N | 13.7 |
| C=C=CC(O)CN | 26.1 |
| C=C[C@H]1O[C@@H]1CN | 26.3 |
| C=C[C@@H](O)[C@H]1CN1 | 26.5 |
| C=C[CH-]/[O+]=C\CN | 63.3 |